Isomers, calculated energies in eV (gas phase, no zero-point energy; best shapes found; from a machine-learned potential, ±0.03 eV)

isomer,energy
C=NOC(CC)C(C)=O,0.00
C/C=C(\ONC)C(C)=O,0.38
C=C(O)/C(=C/C)ONC,0.97

isomer,energy
N[C@@H]1C=C(F)[C@H](F)C=N1,0.00
N[C-]1C=C(F)C(F)C=[NH+]1,0.33
N=C/C=C(/F)C(F)C=N,0.62
F[C@@H]1[C@H]2N[C@H]2N=C[C@H]1F,0.62
C=C(F)C(F)/C=N\C=N,0.76
N[C@@H]1[C@H]2C(F)=C(F)CN12,1.03

isomer,energy
C[C@H](F)[C@]1(C)S[C@H]1C,0.00
C=C[C@@](C)(S)[C@H](C)F,0.40
C=CC(C)(C)C(F)S,0.45

isomer,energy
O=C(O)/C=C\CCF,0.00
C/C=C/C(F)C(=O)O,0.11
C=CCC(F)C(=O)O,0.14
O=C(O)C(F)C1CC1,0.39
O=C(F)C(O)C1CC1,0.56
OC(O)=C(F)C1CC1,1.48